Easiest calculated reactions found for CN=[N+]=[N-], by partner (electronic energies, gas phase; reactants and products apart; closed-shell steps only)

phosphaethene: CN1N=NCP1, barrier 5.1 ± 0.4 kcal/mol, ΔE -37.5 ± 0.4 kcal/mol
trimethylphosphine: C/N=N/N=P(C)(C)C, barrier 13.2 ± 0.6 kcal/mol, ΔE -14.1 ± 0.6 kcal/mol
hydrogen bromide: CN[N+](=[N-])Br, barrier 15.8 ± 0.3 kcal/mol, ΔE 10.8 ± 0.3 kcal/mol
formaldehyde oxide: C=N/N=N\COO, barrier 17.9 ± 0.5 kcal/mol, ΔE -35.5 ± 0.5 kcal/mol
2-methoxybutadiene: C=C(OC)C1CN=NN1C, barrier 17.9 ± 0.7 kcal/mol, ΔE -25.7 ± 0.7 kcal/mol
cyclopentadiene: CN1N=N[C@H]2CC=C[C@H]21, barrier 18.7 ± 0.6 kcal/mol, ΔE -26.3 ± 0.6 kcal/mol
isoprene: C=CC1(C)CN(C)N=N1, barrier 20.9 ± 0.6 kcal/mol, ΔE -24.1 ± 0.6 kcal/mol
phosphine: C/N=N/N=[PH3], barrier 21.2 ± 0.4 kcal/mol, ΔE 4.8 ± 0.3 kcal/mol
formonitrile oxide: C/N=[N+]1/N=C[N-]O1, barrier 21.3 ± 0.7 kcal/mol, ΔE -7.4 ± 0.6 kcal/mol
methyl vinyl ether: COC1CN=NN1C, barrier 21.3 ± 0.6 kcal/mol, ΔE -27.4 ± 0.6 kcal/mol
1-methoxybutadiene: CO/C=C\C1CN=NN1C, barrier 22.4 ± 0.7 kcal/mol, ΔE -25.2 ± 0.7 kcal/mol
hydroxyborane: C/N=N/NBO, barrier 22.6 ± 0.4 kcal/mol, ΔE -51.2 ± 0.4 kcal/mol
hydrazine: C/N=N/[N-][NH2+]N, barrier 24.2 ± 0.4 kcal/mol, ΔE 20.2 ± 0.4 kcal/mol
furan: CN1N=N[C@H]2C=CO[C@H]21, barrier 25.1 ± 0.6 kcal/mol, ΔE -15.5 ± 0.6 kcal/mol
hydroxylamine: C/N=N/[N-][NH2+]O, barrier 25.2 ± 0.4 kcal/mol, ΔE 21.7 ± 0.4 kcal/mol
imidazole: CN1N=N[C@H]2NC=N[C@H]21, barrier 26.3 ± 0.6 kcal/mol, ΔE -12.5 ± 0.6 kcal/mol
formic acid: CN1N=NOC1O, barrier 27.9 ± 0.5 kcal/mol, ΔE 13.1 ± 0.5 kcal/mol
pyrrole: CN1N=N[C@H]2NC=C[C@H]21, barrier 28.4 ± 0.6 kcal/mol, ΔE -7.2 ± 0.6 kcal/mol
pyridine: CN1N=N[C@H]2C=CC=N[C@H]21, barrier 31.3 ± 0.7 kcal/mol, ΔE 1.8 ± 0.7 kcal/mol
aniline: CN1N=N[C@H]2C(N)=CC=C[C@H]21, barrier 32.1 ± 0.8 kcal/mol, ΔE 1.6 ± 0.8 kcal/mol
phenol: CN1N=N[C@H]2C=CC=C(O)[C@H]21, barrier 32.5 ± 0.8 kcal/mol, ΔE 4.2 ± 0.8 kcal/mol
hydrogen sulfide: CN[N+](=[N-])S, barrier 36.0 ± 0.3 kcal/mol, ΔE 21.9 ± 0.4 kcal/mol
silane: CN([SiH3])[NH+]=[N-], barrier 37.6 ± 0.4 kcal/mol, ΔE -1.2 ± 0.3 kcal/mol
nitrone: CN=[N+]=NCN(C)[O-], barrier 37.7 ± 2.1 kcal/mol, ΔE 15.8 ± 2.1 kcal/mol
methanethiol: C/N=[SH]/C.N#N, barrier 40.4 ± 0.4 kcal/mol, ΔE -19.1 ± 0.4 kcal/mol
performic acid: CN1N=NC(OO)O1, barrier 41.1 ± 0.6 kcal/mol, ΔE 25.2 ± 0.6 kcal/mol
methanol: CN[N+](=[N-])OC, barrier 46.2 ± 0.4 kcal/mol, ΔE 29.6 ± 0.4 kcal/mol
water: CN[N+](=[N-])O, barrier 49.8 ± 0.3 kcal/mol, ΔE 37.9 ± 0.3 kcal/mol
boron trifluoride: C=[N+]=NN[B-](F)(F)F, barrier 56.8 ± 0.6 kcal/mol, ΔE 0.7 ± 0.6 kcal/mol
methylmagnesium chloride: C[NH][Mg-]([Cl])[CH2][N+]#N, barrier 68.2 ± 0.5 kcal/mol, ΔE -26.3 ± 0.5 kcal/mol